[3,3] sigmatropic shift, calculated (gas phase, electronic energies; machine-learned potential, ±2 kJ/mol)

barrier in kJ/mol
- C=CNC(C)C#CBr → CC=C=C(Br)CC=N: 128
- C/C=C/C(N)(F)O/C(C)=C/[SiH3] → CC(=O)[C@@H]([SiH3])[C@@H](C)/C=C(\N)F: 144
- C=CC1(CN=C)CCC1=O → C=NCC/C=C1/CCC1=O: 127
- C#CNO/C=N/O → N=C=CN(O)C=O: 57
- C=CCOC=S → C=CCSC=O: 139
- C=CSC(C=O)N=C → O=C/C=N/CCC=S: 82